Partners for CC(=O)N/C=C/CCl: lowest calculated barriers found (gas phase, no zero-point energy; relative to separate molecules; closed-shell steps only; ±0.7 kcal/mol)

| partner | products | barrier (kcal/mol) | reaction energy (kcal/mol) |
|---|---|---|---|
| silane | CC(N/C=C/CCl)O[SiH3] | 40 | -24 |
| formic acid | CC(=O)NC(CCCl)OC=O | 29 | -15 |
| 2-methoxybutadiene | COC1=CC[C@@H](CCl)[C@H](NC(C)=O)C1 | 24 | -43 |
| hydroxylamine | CC(=O)NCC(CCl)NO | 44 | -20 |
| hydrazine | CC(O)(NN)N/C=C/CCl | 37 | 0 |
| hydrogen bromide | CC(O)(Br)N/C=C/CCl | 11 | +5 |